Calculated reactions and barriers (gas phase, no zero-point energy; products apart; closed-shell steps only; machine-learned potential)

reactant: CC1CN[CH:1]=[C:2]1[OH:3]
product: C[C@H]1CN[C@@H:1]2[C@H:2]1[O:3]2
bonds: broken O3–H4; formed C1–O3, C2–H4
barrier: 65.0 ± 0.5 kcal/mol
reaction energy: 6.7 ± 0.5 kcal/mol

reactant: C[CH:1]1C(O)=CN[CH2:2]1
product: C/[CH:1]=C(/O)[CH-][NH+]=[CH2:2]
bonds: broken C1–C2
barrier: 72.9 ± 2.1 kcal/mol
reaction energy: 32.9 ± 0.5 kcal/mol

reactant: OC1=C[NH:3]C[CH:2]1[CH3:1]
product: OC1=[CH:2]C[N:3]=C1.[CH4:1]
bonds: broken C1–C2, N3–H4; formed C1–H4
barrier: 77.7 ± 0.5 kcal/mol
reaction energy: 6.8 ± 0.5 kcal/mol

reactant: C[CH:1]1CNC=[C:2]1[OH:3]
product: C[CH2:1]CNC=[C:2]=[O:3]
bonds: broken C1–C2, O3–H4; formed C1–H4
barrier: 85.3 ± 0.5 kcal/mol
reaction energy: 14.5 ± 0.5 kcal/mol


reactant: CC(=[O:1])[CH:2]([NH2:3])[C:4](=C(C)C)[OH:5]
product: C/C([OH:1])=[CH:2]/[NH2:3].CC(C)=[C:4]=[O:5]
bonds: broken C2–C4, N3–H6, O5–H7; formed O1–H6, N3–H7
barrier: 47.5 ± 0.7 kcal/mol
reaction energy: 30.0 ± 0.7 kcal/mol

reactant: CC(C)=C(C(N)[C:1](C)=[O:2])[OH:3]
product: CC(C)=C1[C@@H](N)[C@:1](C)([OH:2])[O:3]1
bonds: broken O3–H4; formed C1–O3, O2–H4
barrier: 54.1 ± 0.7 kcal/mol
reaction energy: 14.9 ± 0.7 kcal/mol

reactant: C[C:4](C)=C(O)[CH:3](N)[C:2](=O)[CH3:1]
product: C[CH:4](C)/C(O)=[CH:3]\N.O=[C:2]=[CH2:1]
bonds: broken C1–H5, C2–C3; formed C4–H5
barrier: 70.0 ± 0.7 kcal/mol
reaction energy: 35.2 ± 0.7 kcal/mol


reactant: FC1=CO[C:2](=[CH2:1])[CH2:3]1
product: FC1=CO[C@H:2]2[CH2:1][C@@H:3]12
bonds: broken C3–H4; formed C1–C3, C2–H4
barrier: 71.9 ± 0.5 kcal/mol
reaction energy: 12.0 ± 0.5 kcal/mol

reactant: C=[C:1]1[CH2:2]C(F)=C[O:3]1
product: C=[CH:1]/[CH:2]=C(/F)C=[O:3]
bonds: broken C1–O3, C2–H4; formed C1–H4
barrier: 83.9 ± 0.5 kcal/mol
reaction energy: -3.5 ± 0.5 kcal/mol